Easiest reactions found, calculated (electronic energies, gas phase; relative to separate molecules)

**NC1(C(=O)S)CO1**
  NC1(C(O)=S)CO1   barrier 32.8 ± 0.5 kcal/mol, reaction energy +2.8 ± 0.5 kcal/mol  ([1,3] hydrogen shift)
  NC(C=O)C(=O)S   barrier 35.2 ± 0.5 kcal/mol, reaction energy -18.7 ± 0.5 kcal/mol
  NC1(S)COC1=O   barrier 36.9 ± 0.5 kcal/mol, reaction energy -12.7 ± 0.5 kcal/mol
  N=C(CO)C(=O)S   barrier 40.0 ± 0.5 kcal/mol, reaction energy -14.3 ± 0.5 kcal/mol
  COC(=N)C(=O)S   barrier 62.7 ± 0.6 kcal/mol, reaction energy -15.4 ± 0.5 kcal/mol
  NC1=COC1(O)S   barrier 82.3 ± 0.5 kcal/mol, reaction energy +19.5 ± 0.5 kcal/mol

* * *

**O=C1C=C[C]S1.S=C(Cl)N1CS1**
  O=C1SC2=CC1S/C(Cl)=N/CS2   barrier 9.0 ± 2.2 kcal/mol, reaction energy -84.2 ± 2.2 kcal/mol
  O=C1C=C/C(=[S+]/C/N=C(/[S-])Cl)S1   barrier 23.7 ± 2.2 kcal/mol, reaction energy -62.0 ± 2.2 kcal/mol